Calculated reactions, lowest barriers found (gas phase, no zero-point energy; reactants and products apart; closed-shell steps only)

Reactions of OB1C=NOCC1
1. C#N.OB1CCO1; energy change -37.1 ± 0.5 kcal/mol, activation energy 33.3 ± 0.5 kcal/mol
2. C=CO/N=C\BO; energy change 22.9 ± 0.5 kcal/mol, activation energy 46.8 ± 0.5 kcal/mol
3. O[B-]1=CC[OH+]N=C1; energy change 55.1 ± 0.5 kcal/mol, activation energy 60.2 ± 0.5 kcal/mol
4. C=NOCCB=O; energy change 4.1 ± 0.5 kcal/mol, activation energy 70.9 ± 0.5 kcal/mol
5. O[B-]1=C=[NH+]OCC1; energy change 33.6 ± 0.5 kcal/mol, activation energy 76.4 ± 0.5 kcal/mol
6. OB1C=NC(O)C1; energy change -32.1 ± 0.5 kcal/mol, activation energy 79.7 ± 2.1 kcal/mol
Reactions of C=COCCl.C[C@@]1(F)O[C@H]1Br
1. C[C@@]1(C[C@@H](F)OCCl)O[C@H]1Br; energy change -28.2 ± 0.8 kcal/mol, activation energy 72.2 ± 0.8 kcal/mol
Reactions of C=C/N=C/C=O.CC1=C(S)N(O)N1C
1. C=CN[C@@H](C=O)[C@@]1(C)C(=S)N(O)N1C; energy change -33.1 ± 1.0 kcal/mol, activation energy 7.7 ± 1.0 kcal/mol
Reactions of C=C(OC)C(=C)OC
1. COC1=C(OC)CC1; energy change 12.3 ± 0.3 kcal/mol, activation energy 47.9 ± 0.4 kcal/mol
2. C=C=C(C)OC.C=O; energy change 29.2 ± 0.3 kcal/mol, activation energy 72.1 ± 0.3 kcal/mol
3. C=C(OC)C(=O)CC; energy change -20.8 ± 0.3 kcal/mol, activation energy 76.7 ± 0.3 kcal/mol
4. C#CC(=C)OC.CO; energy change 36.9 ± 0.3 kcal/mol, activation energy 84.0 ± 0.3 kcal/mol